Loss of carbon monoxide: 6 computed examples (gas phase, electronic energies; products apart; closed-shell steps only; machine-learned potential, ±1.8 kJ/mol)

(barrier, reaction energy; kJ/mol)
C=C(/C=C\C)OC=O | C/C=C\C(C)=O.[C-]#[O+] | 174 | -29
CPC(=O)SS | CPSS.[C-]#[O+] | 193 | -13
CC1(O)CNOC1=O | CC(=O)CNO.[C-]#[O+] | 258 | 75
NC1CCCSC1=O | NC1CCCS1.[C-]#[O+] | 280 | 40
CC(C)(C)CCCC=O | CCCC(C)(C)C.[C-]#[O+] | 457 | 0
CC#CCCCCC(=O)O | CC#CCCCCO.[C-]#[O+] | 464 | 119